[1,3] hydrogen shift, calculated barrier and reaction energy (gas phase, no zero-point energy; closed-shell steps only; ±3 kJ/mol)

barrier, reaction energy in kJ/mol
CN(C=O)CC=O → CN(C=O)/C=C/O: 289, 29
C=C(C)C(C)(C)C(C)(O)N=O → C=C(C)C(C)(C)C(C)([O-])[NH+]=O: 170, 128
C=C1CCC(F)(C(=C)O)S1 → C=C1CCC(F)(C(C)=O)S1: 253, -44
CC(=O)NCN(C)C=O → C/C(O)=N\CN(C)C=O: 204, 60
COCN(C=O)CS(C)=O → [CH2-][S+](O)CN(C=O)COC: 217, 114
CCn1ccc(=O)cc1 → CCN1C=C=C(O)C=C1: 255, 171